Computed reactions, easiest found (gas phase, electronic energies; products apart; ±0.6 kcal/mol)

Reactant: CC(CN)OC(C)(C)O
Product: CC(C)=O.CC(O)CN
Barrier: 31.6 kcal/mol
Reaction energy: +9.7 kcal/mol

Reactant: CC(CN)OC(C)(C)O
Product: C=C(C)O.CC(O)CN
Barrier: 70.1 kcal/mol
Reaction energy: +20.8 kcal/mol

Reactant: CC(CN)OC(C)(C)O
Product: C[C-](C[NH3+])OC(C)(C)O
Barrier: 72.2 kcal/mol
Reaction energy: +64.6 kcal/mol

Reactant: CC(CN)OC(C)(C)O
Product: C=CCN.CC(C)(O)O
Barrier: 75.1 kcal/mol
Reaction energy: +19.9 kcal/mol

Reactant: CC(CN)OC(C)(C)O
Product: C.CC(=O)OC(C)CN
Barrier: 88.4 kcal/mol
Reaction energy: -3.1 kcal/mol